Retro-[4+2] cycloaddition: 6 computed examples (gas phase, no zero-point energy; products apart; ±3 kJ/mol)

reaction energy, barrier in kJ/mol
CC1=C(N)N(C)OCN1 → C/N=C(\N)C(C)=N.C=O: -107, 54
CC1=C=N[C@@H]2OC=N[C@@H]2S1 → CC(=S)C#N.c1cocn1: -74, 75
C=CC1=C(F)PCNO1 → C=CC(=O)C(F)=P.C=N: -33, 80
C[C@@]12CS[C@@](F)(C=N1)O2 → C=S.Cc1ncc(F)o1: 105, 131
CC1C=C(Br)SC(=O)N1C → C/C=C/C(=S)Br.CN=C=O: 102, 203
CC1=CC(=S)NCO1 → C=N.CC(=O)C=C=S: 176, 217